[R]C1=CC(=O)OC1=O with hydrogen chloride: computed barriers for 13 substituents R (gas phase, electronic energies; relative to separate molecules; lowest routes found; machine-learned potential, ±0.03 eV)

R = cyano: Cl.N#CC1=CC(=O)OC1=O → N#C/C(=C/C(=O)Cl)C(=O)O

barrier, eV
Cl.O=C1C=C(O)C(=O)O1 → O=C(Cl)/C=C(/O)C(=O)O: 1.24
Cl.O=C1C=C(C2CO2)C(=O)O1 → O=C(Cl)/C=C(\C(=O)O)C1CO1: 1.47
Cl.O=C1C=C(S)C(=O)O1 → O=C(Cl)/C=C(/S)C(=O)O: 1.47
COCC1=CC(=O)OC1=O.Cl → COC/C(=C/C(=O)Cl)C(=O)O: 1.47
CS(=O)C1=CC(=O)OC1=O.Cl → CS(=O)/C(=C/C(=O)Cl)C(=O)O: 1.50
Cl.O=C1C=C(B(O)O)C(=O)O1 → O=C(Cl)/C=C(/B(O)O)C(=O)O: 1.51
CC1=CC(=O)OC1=O.Cl → C/C(=C/C(=O)Cl)C(=O)O: 1.51
Cl.O=C1C=CC(=O)O1 → O=C(O)/C=C\C(=O)Cl: 1.54
Cl.O=C1C=C(F)C(=O)O1 → O=C(Cl)/C=C(/F)C(=O)O: 1.55
Cl.O=C1C=C(Br)C(=O)O1 → O=C(Cl)/C=C(/Br)C(=O)O: 1.57
Cl.O=C(O)CC1=CC(=O)OC1=O → O=C(Cl)/C=C(/CC(=O)O)C(=O)O: 1.61
Cl.N#CC1=CC(=O)OC1=O → N#C/C(=C/C(=O)Cl)C(=O)O: 1.61
Cl.O=C1C=C(C(=O)O)C(=O)O1 → O=C(Cl)C=C(C(=O)O)C(=O)O: 1.63